Lowest calculated barriers found (electronic energies, gas phase; products apart; closed-shell steps only)

**C[C@@H](O)CC#C[C@@H]1ONCS1**

| product | barrier (kJ/mol) | reaction energy (kJ/mol) |
|---|---|---|
| CC(O)CC#C/C=[S+]/CN[O-] | 189 ± 9 | 160 ± 9 |
| C=C=CC1ONCS1.CC=O | 200 ± 3 | 66 ± 3 |
| CC(O)CC=C=CSCN=O | 203 ± 4 | 60 ± 3 |
| C=C=CC1ONCS1.C=CO | 272 ± 3 | 104 ± 3 |
| C=CCC#CC1ONCS1.O | 312 ± 3 | 81 ± 3 |